Calculated reaction energies (gas phase, no zero-point energy; products apart; closed-shell steps only; machine-learned potential, ±0.6 kcal/mol)

Reactions of COC(F)(Cl)OC1CC1
* C/C=C/OC(F)(Cl)OC, energy change -8.7 kcal/mol
* C=CCOC(F)(Cl)OC, energy change -6.4 kcal/mol
* C=C(C)OC(F)(Cl)OC, energy change -10.4 kcal/mol
* COC1CC1.O=C(F)Cl, energy change 8.5 kcal/mol
* COC(=O)Cl.FC1CC1, energy change -0.1 kcal/mol
* CCCC=O.O=C(F)Cl, energy change -21.1 kcal/mol
* C1CC1.C=O.O=C(F)Cl, energy change 17.8 kcal/mol